Easiest computed reactions found for C#CCCBr, by partner (gas phase, electronic energies; relative to separate molecules; closed-shell steps only; machine-learned potential, ±0.5 kcal/mol)

phosphaethene: CPC=C=CCBr, barrier 15.3 kcal/mol, ΔE -32.1 kcal/mol
hydroxyborane: OB/C=C/CCBr, barrier 15.9 kcal/mol, ΔE -49.6 kcal/mol
furan: BrCCC1=C[C@@H]2C=C[C@H]1O2, barrier 29.2 kcal/mol, ΔE -12.6 kcal/mol
cyclopentadiene: BrCC=C=CC1C=CCC1, barrier 35.0 kcal/mol, ΔE -21.1 kcal/mol
hydroxylamine: C=C(CCBr)ON, barrier 47.6 kcal/mol, ΔE -33.2 kcal/mol
methanol: C=C(CCBr)OC, barrier 47.7 kcal/mol, ΔE -35.7 kcal/mol